[1,5] hydrogen shift: 15 computed examples (gas phase, electronic energies; closed-shell steps only)

barrier, reaction energy in kcal/mol
C[C@]1(S)[C@@H]2C[C@H]1[C@](C)(O)N=N2>>C[C@]1([S-])[C@@H]2C[C@H]1[C@](C)(O)[NH+]=N2  33.1 ± 0.8  15.9 ± 0.8
C=C(S)C1(O)OC=C1N>>CC(=[SH+])C1(O)OC=C1[NH-]  49.7 ± 0.7  35.2 ± 2.1
CC1=CN=C(F)NC1>>CC1C=NC(F)=NC1  53.6 ± 0.6  4.5 ± 0.6
C=CSC(=O)CO>>C/C=[S+]\C([O-])=C/O  63.5 ± 2.1  39.5 ± 2.1
CC#C/N=C(\Br)C(=S)C(C)=S>>C=C=C=NC(Br)C(=S)C(C)=S  80.3 ± 0.8  13.8 ± 0.8
C#C/C=C\CC>>C=C=C/C=C/C  48.8 ± 0.3  -2.4 ± 0.2
CC1=CN=C(F)NC1>>CC1=CNC(F)N=C1  60.9 ± 0.6  0.3 ± 0.6
CC1=CN=C(F)NC1>>C=C1C=NC(F)NC1  76.4 ± 0.6  13.5 ± 0.6
C=CC1=C([SiH2]C)CC1>>C/C=C1/CC/C1=[SiH]/C  37.8 ± 0.6  20.2 ± 0.6
C=C(C)C(=C)/N=C(\C)F>>C=C(F)/N=C(\C)C(=C)C  44.4 ± 0.6  6.6 ± 0.6
C=C=C(Br)C(=C)OCC>>C#C/C(Br)=C(\C)OCC  54.3 ± 0.6  0.8 ± 0.6
CC(O)=C=C1CN=C1C#N>>C/C(O)=C\C1=C(C#N)N=C1  84.9 ± 0.7  9.8 ± 0.7
C#C/C(F)=C(/C)C[SiH3]>>C=C=C(F)/C(C)=C\[SiH3]  47.7 ± 0.6  1.5 ± 0.6
CN(CNC=O)C(=N)N>>CN(C/N=C\[O-])C(N)=[NH2+]  51.4 ± 0.6  20.1 ± 0.7
C#C/C(F)=C(/C)C[SiH3]>>C=C=C(F)/C(C)=C/[SiH3]  48.1 ± 0.6  1.2 ± 0.6